Calculated reactions, lowest barriers found (gas phase, electronic energies; products apart)

Reactant: CN1C[C@@H](N)CO[C@H]1O
Product: CNCC(N)COC=O
Barrier: 35.9 ± 0.6 kcal/mol
Reaction energy: -1.2 ± 0.6 kcal/mol

Reactant: CN1C[C@@H](N)CO[C@H]1O
Product: CN(C=O)CC(N)CO
Barrier: 47.8 ± 0.6 kcal/mol
Reaction energy: -8.6 ± 0.7 kcal/mol

Reactant: CN1C[C@@H](N)CO[C@H]1O
Product: CN1C[C@@H]([NH3+])[CH-]O[C@H]1O
Barrier: 72.5 ± 0.7 kcal/mol
Reaction energy: +69.2 ± 0.6 kcal/mol

Reactant: CN1C[C@@H](N)CO[C@H]1O
Product: C.N[C@H]1C=N[C@H](O)OC1
Barrier: 98.6 ± 0.7 kcal/mol
Reaction energy: +12.7 ± 0.6 kcal/mol


Reactant: C#CNNC(=O)O
Product: C=C1NNC(=O)O1
Barrier: 36.7 ± 0.5 kcal/mol
Reaction energy: -27.8 ± 0.5 kcal/mol

Reactant: C#CNNC(=O)O
Product: C#C[N-][NH+]=C(O)O
Barrier: 37.6 ± 0.5 kcal/mol
Reaction energy: +32.7 ± 0.5 kcal/mol

Reactant: C#CNNC(=O)O
Product: N=C=COC(=N)O
Barrier: 42.5 ± 0.5 kcal/mol
Reaction energy: -8.9 ± 0.5 kcal/mol

Reactant: C#CNNC(=O)O
Product: C#CNN.O=C=O
Barrier: 46.1 ± 0.5 kcal/mol
Reaction energy: -0.2 ± 0.5 kcal/mol

Reactant: C#CNNC(=O)O
Product: C#CNN=C(O)O
Barrier: 53.0 ± 0.5 kcal/mol
Reaction energy: +13.4 ± 0.5 kcal/mol

Reactant: C#CNNC(=O)O
Product: C#CNN=C=O.O
Barrier: 60.1 ± 0.5 kcal/mol
Reaction energy: +30.4 ± 0.5 kcal/mol

Reactant: C#CNNC(=O)O
Product: N=C=CO.N=C=O
Barrier: 63.6 ± 0.6 kcal/mol
Reaction energy: -6.2 ± 0.5 kcal/mol

Reactant: C#CNNC(=O)O
Product: OC1(O)C=C=NN1
Barrier: 75.1 ± 0.5 kcal/mol
Reaction energy: +48.1 ± 2.1 kcal/mol